Isomers, calculated energies in kcal/mol (gas phase, electronic energies; best shapes found; ±0.6 kcal/mol)

CSCC(N)CCC#N < CSC(CN)CCC#N < CSC(CN)CC=C=N < CSC1(CN)CC[C]N1
0.0, 1.4, 29.9, 36.5

O=C1NCNC1CO < NCNC(=O)/C=C/O < C=NC(CO)C(N)=O < OCC1NCN=C1O < N=CNC(C=O)CO < OCC1=C(O)NCN1 < [O-]C1=NC[NH2+]C1CO
0.0, 4.3, 8.0, 11.4, 16.9, 27.9, 29.5

NCC(Cl)CC(F)F < NCCC(Cl)C(F)F < [NH3+]C[C-](Cl)CC(F)F
0.0, 4.3, 61.1

CCC1CCC(N=O)=C1CN < C=C(CC)/C(CN)=C(\C)N=O < C=C(N=O)/C(CN)=C(\C)CC < C=C(N=O)[C@@]1([C@@H](C)CC)CN1 < CC/C(C)=C1\C[NH2+]C\C1=N/[O-]
0.0, 15.5, 22.3, 33.1, 36.1